Calculated reactions and barriers (gas phase, electronic energies; reactants and products apart; closed-shell steps only)

C=[C:1]1C(C)=C[O:2][CH2:3][CH:4]1C → C=[C:1]=C(C)C=[O:2].C[CH:4]=[CH2:3] (retro-[4+2] cycloaddition): broken C1–C4, O2–C3; reaction energy 42.1 ± 0.4 kcal/mol; barrier 73.8 ± 0.4 kcal/mol

C=C1C(C)=C[O:1][CH2:2][CH:3]1C → C=C(/C(C)=C\[OH:1])[C:3](C)=[CH2:2] (rearrangement): broken O1–C2, C3–H4; formed O1–H4; reaction energy 13.0 ± 0.4 kcal/mol; barrier 78.1 ± 0.4 kcal/mol

C=C1[C:1](C)=C[O:2][CH2:3][CH:4]1C → C=C([CH:1](C)C=[O:2])[C:4](C)=[CH2:3] (rearrangement): broken O2–C3, C4–H5; formed C1–H5; reaction energy 8.0 ± 0.4 kcal/mol; barrier 78.9 ± 0.4 kcal/mol

CC1=COCC([CH3:3])[C:2]1=[CH2:1] → CC1=COC[C@@H]2[C@@:2]1([CH3:1])[CH2:3]2 (rearrangement): broken C3–H4; formed C1–H4, C2–C3; reaction energy 11.5 ± 0.4 kcal/mol; barrier 79.0 ± 2.0 kcal/mol

CO[C:1](C)(C=[O:2])[C:3](=O)[OH:4] → CO/[C:1](C)=C/[OH:2].O=[C:3]=[O:4] (loss of carbon dioxide): broken C1–C3, O4–H5; formed O2–H5; reaction energy -0.6 ± 0.4 kcal/mol; barrier 28.8 ± 0.4 kcal/mol

COC(C)(C(=O)[OH:3])[CH:1]=[O:2] → CO[C@@]1(C)C(=O)[O:3][C@H:1]1[OH:2] (rearrangement): broken O3–H4; formed C1–O3, O2–H4; reaction energy 6.0 ± 0.4 kcal/mol; barrier 48.3 ± 0.4 kcal/mol

C[C:3](C=[O:4])(C(=O)O)[O:2][CH3:1] → C/[C:3](=C/[OH:4])C(=O)O.[CH2:1]=[O:2] (loss of formaldehyde): broken C1–H5, O2–C3; formed O4–H5; reaction energy 3.2 ± 0.4 kcal/mol; barrier 64.6 ± 0.4 kcal/mol

CO[C:1](C)([CH:2]=O)[C:3](=O)O → CO[C:1](C)=[C:2]=O.O=[CH:3]O (loss of formic acid): broken C1–C3, C2–H4; formed C3–H4; reaction energy 34.3 ± 0.4 kcal/mol; barrier 78.1 ± 0.4 kcal/mol

CO[C:1](C(=O)O)([CH3:2])[CH:3]=O → CO[C:1](C(=O)O)=[CH2:2].O=[CH2:3] (loss of formaldehyde): broken C1–C3, C2–H4; formed C3–H4; reaction energy 25.9 ± 0.4 kcal/mol; barrier 78.2 ± 0.5 kcal/mol

C=C[C:1]1=C(Br)[O:2][CH2:3]C1 → C=C[C:1]1(C(Br)=[O:2])C[CH2:3]1 ([1,3] shift of a group): broken O2–C3; formed C1–C3; reaction energy -0.9 ± 0.6 kcal/mol; barrier 48.8 ± 2.1 kcal/mol

Br[C:2]1=C(C=[CH2:1])CCO1 → Br[C:2]12OCCC1=C[CH2:1]2 (ring closure (ring of 4)): formed C1–C2; reaction energy 20.1 ± 0.6 kcal/mol; barrier 51.3 ± 0.6 kcal/mol

C=C[C:1]1=C(Br)O[CH2:2]C1 → C=C[CH:1]1C[CH-:2][O+]=C1Br (hydrogen shift): broken C2–H3; formed C1–H3; reaction energy 51.4 ± 2.1 kcal/mol; barrier 75.0 ± 0.6 kcal/mol

C1SSNC1[CH3:1].C=[C:2]=NC(F)=[S:3] → C=[C:2](/N=C(/F)[SH:3])[CH2:1]C1CSSN1 (addition): broken C1–H4; formed C1–C2, H4–S3; reaction energy -32.1 ± 0.8 kcal/mol; barrier 38.6 ± 0.8 kcal/mol

C1NC[CH2:2]C1=[O:1].OC#C[C:4](O)=[O:3] → OC#C[C:4](O)([O:1]C1=[CH:2]CNC1)[OH:3] (addition): broken C2–H5; formed O1–C4, H5–O3; reaction energy 19.2 ± 0.8 kcal/mol; barrier 46.0 ± 0.8 kcal/mol

O=C1CNC[CH2:1]1.OC(C#[C:3]O)=[O:2] → O=C1CNC[CH:1]1[C:3](O)=C=C(O)[OH:2] (addition): broken C1–H4; formed C1–C3, H4–O2; reaction energy -15.3 ± 0.8 kcal/mol; barrier 57.2 ± 0.8 kcal/mol

O=C1CN[CH2:1]C1.OC(C#[C:3]O)=[O:2] → O=C1CN[CH:1]([C:3](O)=C=C(O)[OH:2])C1 (addition): broken C1–H4; formed C1–C3, H4–O2; reaction energy -13.7 ± 0.8 kcal/mol; barrier 66.8 ± 0.9 kcal/mol

CC1=N[N:2](C=[CH2:1])[CH:3]([CH3:4])C1 → C/C(C[CH:3]=[CH2:4])=N/[N:2]=C/[CH3:1] (rearrangement): broken N2–C3, C4–H5; formed C1–H5; reaction energy 12.8 ± 0.6 kcal/mol; barrier 51.9 ± 0.6 kcal/mol

C=C[N:1]1N=C(C)[CH2:2]C1C → C=C[NH+:1]1[N-]C(C)=[CH:2]C1C (hydrogen shift): broken C2–H3; formed N1–H3; reaction energy 43.6 ± 0.6 kcal/mol; barrier 62.0 ± 0.6 kcal/mol

C=C(N)C1=[C:1]=C(C)[PH:2]C[C:3]1=[CH2:4] → C=C(N)C1=[C:1]2C(C)=[P:2]C[C:3]12[CH3:4] (rearrangement): broken P2–H5; formed C1–C3, C4–H5; reaction energy 7.5 ± 0.8 kcal/mol; barrier 48.5 ± 0.8 kcal/mol

C=C(N)C1=C=[C:1](C)[PH:2][CH2:3][C:4]1=C → C=C(N)C(C#[C:1]C)=[C:4]=C.[PH:2]=[CH2:3] (retro-[4+2] cycloaddition): broken C1–P2, C3–C4; reaction energy 42.4 ± 0.8 kcal/mol; barrier 53.7 ± 0.8 kcal/mol

CC1=[C:3]=C(C(=[CH2:1])[NH2:2])C(=[CH2:4])CP1 → CC1=[C:3]2C(=C([CH3:4])CP1)C(=[NH:2])[CH2:1]2 (rearrangement): broken N2–H5; formed C1–C3, C4–H5; reaction energy -30.4 ± 0.8 kcal/mol; barrier 56.6 ± 2.1 kcal/mol

C=C1CPC(C)=C=C1C(=[CH2:1])[NH2:2] → C=C1CPC(C)=C=C1C([CH3:1])=[NH:2] ([1,3] hydrogen shift): broken N2–H3; formed C1–H3; reaction energy -3.9 ± 0.8 kcal/mol; barrier 64.1 ± 0.8 kcal/mol

C[S:1][C:2](CO)(CO)[OH:3] → C[SH:1].OC[C:2](CO)=[O:3] (loss of methanethiol): broken S1–C2, O3–H4; formed S1–H4; reaction energy 11.2 ± 0.6 kcal/mol; barrier 52.3 ± 0.6 kcal/mol

OC[C:3](O)(CO)[S:2][CH3:1] → OC[CH:3](O)CO.[CH2:1]=[S:2] (fragmentation): broken C1–H4, S2–C3; formed C3–H4; reaction energy 28.5 ± 0.6 kcal/mol; barrier 71.9 ± 2.1 kcal/mol

CS[C:1](CO)([OH:2])[CH2:3]O → CS/[C:1](CO)=[CH:3]/O.[OH2:2] (loss of water): broken C1–O2, C3–H4; formed O2–H4; reaction energy 10.7 ± 0.6 kcal/mol; barrier 72.3 ± 0.6 kcal/mol

CC1=C/C(=[N:2]/[CH3:1])C1=O → CC1=CC([NH+:2]=[CH2:1])=C1[O-] ([1,2] hydrogen shift): broken C1–H3; formed N2–H3; reaction energy 33.4 ± 0.6 kcal/mol; barrier 74.4 ± 0.6 kcal/mol

C[C@:1]1(O)[CH2:2][C@:3]1(C#N)[Br:4] → C[C:1](O)([C:3](C#N)=[CH2:2])[Br:4] (rearrangement): broken C1–C2, C3–Br4; formed C1–Br4; reaction energy -13.7 ± 0.6 kcal/mol; barrier 33.0 ± 0.6 kcal/mol

C[C@:1]1([OH:2])C[C@@:3]1(Br)C#[N:4] → C[C:1](C[C:3](Br)=C=[NH:4])=[O:2] (rearrangement): broken C1–C3, O2–H5; formed N4–H5; reaction energy 4.9 ± 0.6 kcal/mol; barrier 34.3 ± 0.6 kcal/mol

C[C@:1]1([OH:2])C[C@@:3]1(Br)C#N → C[C:1](C[CH:3](Br)C#N)=[O:2] (rearrangement): broken C1–C3, O2–H4; formed C3–H4; reaction energy -21.5 ± 0.6 kcal/mol; barrier 43.2 ± 0.6 kcal/mol

O[C@@:2]1([CH3:1])C[C@@:3]1(Br)C#[N:4] → O[C:2](C[C:3](Br)=C=[NH:4])=[CH2:1] (rearrangement): broken C1–H5, C2–C3; formed N4–H5; reaction energy 15.4 ± 0.6 kcal/mol; barrier 53.4 ± 0.7 kcal/mol

C[C@@:1]1([OH:2])[C@](Br)(C#N)[CH2:3]1 → C[C:1]1=[CH:3]C1(Br)C#N.[OH2:2] (loss of water): broken C1–O2, C3–H4; formed O2–H4; reaction energy 29.4 ± 0.6 kcal/mol; barrier 74.5 ± 0.6 kcal/mol

CCO[C:3](C)=[NH:4].O=C1[CH:1](F)N=[CH:2]1 → CCO[C@:3](C)([C@H:2]1N=[C:1](F)C1=O)[NH2:4] (addition): broken C1–H5; formed C2–C3, H5–N4; reaction energy -17.7 ± 0.8 kcal/mol; barrier 46.7 ± 0.8 kcal/mol

CC(=N)C[OH:1].CC1(S)N[CH:3]=[CH:2]1 → CC(=N)C[O:1][C@H:3]1N[C@@](C)(S)[CH2:2]1 (addition): broken O1–H4; formed O1–C3, H4–C2; reaction energy -24.9 ± 0.8 kcal/mol; barrier 34.3 ± 0.8 kcal/mol

CC(CO)=[NH:1].CC1(S)N[CH:3]=[CH:2]1 → C/C(CO)=[N:1]\[C@H:3]1N[C@@](C)(S)[CH2:2]1 (addition): broken N1–H4; formed N1–C3, H4–C2; reaction energy -27.2 ± 0.8 kcal/mol; barrier 45.0 ± 0.8 kcal/mol